Calculated reaction energies (gas phase, no zero-point energy; reactants and products apart; closed-shell steps only)

reactant: CO/[C:4](C)=C(/C)[CH2:3][CH2:2][CH3:1]
product: CO[CH:4](C)C(C)=[CH2:3].[CH2:1]=[CH2:2]
bonds: broken C1-H5, C2-C3; formed C4-H5
reaction energy: 25.7 ± 0.4 kcal/mol

---

reactant: BC(C)[N:3]=[CH2:4].CSOC(=[NH:1])[OH:2]
product: BC(C)[NH:3][CH2:4][NH:1]C(OSC)=[O:2]
bonds: broken O2-H5; formed N1-C4, H5-N3
reaction energy: -35.6 ± 0.8 kcal/mol

reactant: BC(C)[N:3]=[CH2:4].CSOC(=[NH:1])[OH:2]
product: BC(C)[N:3]([NH:1]C(OSC)=[O:2])[CH3:4]
bonds: broken O2-H5; formed N1-N3, H5-C4
reaction energy: -10.9 ± 0.8 kcal/mol

---

reactant: CC1C[C:1](C)=C=[C:2](C)[O:3][CH2:4]1
product: C[C@@H](C[C@H:1](C)C#[C:2]C)[CH:4]=[O:3]
bonds: broken C2-O3, C4-H5; formed C1-H5
reaction energy: -9.8 ± 0.4 kcal/mol

reactant: CC1=[C:1]=C(C)[O:2][CH2:3][CH:4](C)C1
product: CC(/[CH:1]=C(\C)C[C:4](C)=[CH2:3])=[O:2]
bonds: broken O2-C3, C4-H5; formed C1-H5
reaction energy: -29.1 ± 0.4 kcal/mol

reactant: CC1=C=[C:1]([CH3:2])[O:3]CC(C)C1
product: CC(=C=[C:1]=[CH2:2])CC(C)C[OH:3]
bonds: broken C1-O3, C2-H4; formed O3-H4
reaction energy: 8.7 ± 0.4 kcal/mol

reactant: CC1=[C:1]=C(C)[CH2:4][CH:2]([CH3:3])CO1
product: CC(/[CH:1]=C(\C)OC[CH:2]=[CH2:3])=[CH2:4]
bonds: broken C2-C4, C3-H5; formed C1-H5
reaction energy: -0.8 ± 0.4 kcal/mol

reactant: CC1=[C:2]=[C:1](C)C[CH:3](C)CO1
product: CC1=[CH:2][C@:1]2(C)C[C@:3]2(C)CO1
bonds: broken C3-H4; formed C1-C3, C2-H4
reaction energy: -23.5 ± 0.4 kcal/mol